Ring opening, calculated (gas phase, no zero-point energy; closed-shell steps only)

reaction energy, barrier in kcal/mol
Cc1ccn[c-][o+]1>>[C-]#[N+]/C=C\C(C)=O  -26 ± 1  1 ± 1
CC1=C([C]N)C1(C)N>>C/C(N)=C(\C)C#CN  -46 ± 1  5 ± 1
O=C1C=C[C]N1>>N=C=CC=C=O  -3 ± 1  26 ± 1
C[C@@]12C=C(NN)[C@@H]1C2>>CC1=CC(NN)=CC1  -42 ± 1  29 ± 2
CC1=N[C@@H](N)[C@H]1Cl>>CC(=C\Cl)/N=C\N  -9 ± 1  35 ± 1
C=C1CC=NC2=C1C2>>C=C=C1C/C1=N/C=C  11 ± 1  37 ± 1
CS[C@@H](Br)[C@@H]1N=C(C)[C@@H]1C>>C/C=C(C)\N=C\C(Br)SC  -4 ± 1  39 ± 1
CNC1=CC(C)(O)C1>>C=C(/C=C(/C)O)NC  -12 ± 1  39 ± 1
CC[C@@]12N[C@@H]1C[C@@H]2C>>CCC1=[NH+][CH-]CC1C  3 ± 1  44 ± 2
CC1=CC(F)ON1>>CC(/C=C/F)=[NH+]/[O-]  13 ± 1  68 ± 2